Loss of propene, calculated (electronic energies, gas phase; products apart; closed-shell steps only)

barrier, reaction energy in kJ/mol
B/C=C(/N=S)C(C)C | BC=C=NS.C=CC | 168 ± 9 | 50 ± 9
CCCCC(=N)O | C=C(N)O.C=CC | 284 ± 2 | 150 ± 2
CC(C)[SiH](C=S)PO | C=CC.OP/[SiH]=C/S | 215 ± 2 | 188 ± 2
CC(C)P(N)CCl | C=CC.NPCCl | 302 ± 9 | 128 ± 2
C/C=C/C(=N)C(C)=O | C=CC.CC(=O)C#N | 439 ± 9 | 71 ± 2
C/C=C/O[C@@H](C)[C@H](O)OC | C=CC.COC(=O)C(C)O | 324 ± 2 | -41 ± 2
C/C=C/B(O)CF | C=CC.O=BCF | 272 ± 2 | 97 ± 2